Computed reactions and their energies (gas phase, electronic energies; products apart; closed-shell steps only; ±0.6 kcal/mol)

Start: C=NC(S)OC(C)=S
  CC(=O)SC/N=C/S   ΔE -17.0 kcal/mol  ([3,3] sigmatropic shift)
  C=NC=S.CC(=O)S   ΔE 7.3 kcal/mol
  C=[NH+]C([S-])OC(C)=S   ΔE 20.4 kcal/mol  ([1,3] hydrogen shift)
  C=NC=O.CC(=S)S   ΔE 9.2 kcal/mol

Start: CCC1[SiH2]CCS1
  C/C=C/[SiH2]CCS   ΔE 16.1 kcal/mol
  CCC[SiH]1CCS1   ΔE -11.7 kcal/mol
  C/C=C\[SiH2]CCS   ΔE 18.3 kcal/mol
  C=C[SiH2]C(S)CC   ΔE 18.5 kcal/mol
  CC1CSCC[SiH2]1   ΔE -0.5 kcal/mol
  CCCSCC=[SiH2]   ΔE 45.6 kcal/mol

Start: FC(F)(F)C1=CC1Cl
  FC(F)(F)C1(Cl)C=C1   ΔE -3.4 kcal/mol  ([1,3] shift of a group)
  FC(F)=C=CC(F)Cl   ΔE 3.9 kcal/mol
  FC1(F)[C@@H]2[C@H](Cl)[C@@]21F   ΔE 14.0 kcal/mol

Start: FC(F)(F)C1C=C1S
  FC(F)(F)/C=C\C=S   ΔE -26.3 kcal/mol
  FC(F)(F)CC=C=S   ΔE -28.0 kcal/mol
  FC(F)(F)C1=CC1=S.[H][H]   ΔE 35.6 kcal/mol  (loss of hydrogen)
  FC(F)(F)CC1=CS1   ΔE 0.7 kcal/mol
  FC1C=C(S)C1(F)F   ΔE -10.8 kcal/mol
  FC(F)F.S=C1C=C1   ΔE 19.5 kcal/mol